Calculated barriers (gas phase, electronic energies; relative to separate molecules; closed-shell steps only)

Reactant: O=C(CNO)SC(F)N=S
Product: ONCC(=S)OS/N=C/F
Barrier: 82 ± 9 kJ/mol

Reactant: O=C(CNO)SC(F)N=S
Product: FC(S)N=S.O=C1CNO1
Barrier: 231 ± 9 kJ/mol

Reactant: O=C(CNO)SC(F)N=S
Product: N=CC(=O)SC(F)N=S.O
Barrier: 235 ± 9 kJ/mol

Reactant: O=C(CNO)SC(F)N=S
Product: C=N.O=C=[S+]C(F)N=S.[OH-]
Barrier: 342 ± 9 kJ/mol

* * *

Reactant: C[Si](C)(C)C[NH2+]CN
Product: C[Si](C)(C)CNC[NH3+]
Barrier: 125 ± 2 kJ/mol

Reactant: C[Si](C)(C)C[NH2+]CN
Product: C[NH2+]CN[Si](C)(C)C
Barrier: 252 ± 2 kJ/mol

Reactant: C[Si](C)(C)C[NH2+]CN
Product: C.C[Si](C)=C[NH2+]CN
Barrier: 342 ± 2 kJ/mol

Reactant: C[Si](C)(C)C[NH2+]CN
Product: C[NH+](CN)[Si](C)(C)C
Barrier: 373 ± 2 kJ/mol

* * *

Reactant: C=C=NC(F)F.N[C@@H]1C[C@@]1(O)Cl
Product: C/C(Cl)=N/C(F)F.NC1CC1=O
Barrier: 153 ± 4 kJ/mol

* * *

Reactant: CCC/C=C(/C)Br
Product: Br.C=C=CCCC
Barrier: 264 ± 2 kJ/mol

* * *

Reactant: CBC(C)CO
Product: BC.C/C=C/O
Barrier: 100 ± 2 kJ/mol

Reactant: CBC(C)CO
Product: CB1OCC1C.[H][H]
Barrier: 135 ± 2 kJ/mol

Reactant: CBC(C)CO
Product: C=C(C)BC.O
Barrier: 225 ± 2 kJ/mol

Reactant: CBC(C)CO
Product: CBC(C)C=O.[H][H]
Barrier: 376 ± 2 kJ/mol

* * *

Reactant: C1=CNCN=1.CCB(C)CC
Product: CCB(CC)CC1C=NCN1
Barrier: 58 ± 3 kJ/mol

Reactant: C1=CNCN=1.CCB(C)CC
Product: CCB(C)CCC1C=NCN1
Barrier: 74 ± 9 kJ/mol

* * *

Reactant: CC1(CCl)C=CN1S
Product: C/C(=C/C=N/S)CCl
Barrier: 82 ± 2 kJ/mol

Reactant: CC1(CCl)C=CN1S
Product: C/C(=C\C=N\S)CCl
Barrier: 93 ± 2 kJ/mol

Reactant: CC1(CCl)C=CN1S
Product: CC1(Cl)C=CN(S)C1
Barrier: 222 ± 3 kJ/mol

* * *

Reactant: CC/C(=C(\C)O)[N+]1(C)[BH2-]C1
Product: C.CCC(=C=O)[N+]1(C)[BH2-]C1
Barrier: 403 ± 3 kJ/mol

* * *

Reactant: O=C(Cl)C1(O)C[SiH2]N1
Product: N[SiH2]CC(=O)C(=O)Cl
Barrier: 172 ± 2 kJ/mol

Reactant: O=C(Cl)C1(O)C[SiH2]N1
Product: N=C(C[SiH2]O)C(=O)Cl
Barrier: 192 ± 2 kJ/mol

Reactant: O=C(Cl)C1(O)C[SiH2]N1
Product: C[SiH2]NC(=O)C(=O)Cl
Barrier: 333 ± 2 kJ/mol

* * *

Reactant: CC(C)C(=S)NO
Product: CC(C)/C(S)=N\O
Barrier: 154 ± 2 kJ/mol

Reactant: CC(C)C(=S)NO
Product: CC(C)C(S)N=O
Barrier: 221 ± 2 kJ/mol

Reactant: CC(C)C(=S)NO
Product: CC(C)=C(S)NO
Barrier: 279 ± 2 kJ/mol

Reactant: CC(C)C(=S)NO
Product: CC1(C)S/C1=N\O.[H][H]
Barrier: 333 ± 2 kJ/mol

* * *

Reactant: C1=[NH+][CH-]CP1.FC#CSN1NO1
Product: FC#CS.O=NNC1N=CCP1
Barrier: 17 ± 4 kJ/mol

* * *

Reactant: CN=C=C(C)COC
Product: C=C(C)/C=N/C.C=O
Barrier: 201 ± 3 kJ/mol

Reactant: CN=C=C(C)COC
Product: C=C(C)/C(=N/C)OC
Barrier: 231 ± 2 kJ/mol